Addition, calculated reaction energy and barrier (gas phase, electronic energies; relative to separate molecules; closed-shell steps only; ±4 kJ/mol)

reaction energy, barrier in kJ/mol
C=C/C(O)=C/O.Nc1ncoc1N>>C/C=C(\O)[C@@H](O)[C@@H]1N=C(N)C(=N)O1  -129  100
C#CP1CCC1.N=C(N)C=O>>C=C(NC(=N)C=O)P1CCC1  -125  190
CC1(N)C=C1N.COC(S)C#N>>CO[C@@H](C#N)S[C@@H]1[C@@H](N)[C@@]1(C)N  -172  240
C/C(=C\Cl)CF.NC1(F)NP1Cl>>C[C@@](CF)(CCl)N[C@]1(F)NP1Cl  -74  270
NCC/N=N/N.[C-]#[N+]C(=S)OC>>[CH]/N=C(/OC)SNCC/N=N/N  123  279
C[C@@]12C=N[C@@H]1C2.S=C=C1C=CS1>>C[C@@]12C=N[C@@H]1[C@H]2[C@@H]1C=C(C=S)S1  -144  299